Isomers, calculated energies in kcal/mol (electronic energies, gas phase; best shapes found; ±0.6 kcal/mol)

| isomer | energy |
|---|---|
| C/C(CO)=C(/C#N)CO | 0.0 |
| C[C@@H]1[C@H](O)[C@@]1(C#N)CO | 7.2 |
| C/C(CO)=C1\COC1=N | 12.0 |
| C/C(=C\O)C(=C=N)CO | 21.9 |